Partners for C#Cc1ccncc1: lowest calculated barriers found (gas phase, no zero-point energy; relative to separate molecules; ±0.7 kcal/mol)

| partner | products | barrier (kcal/mol) | reaction energy (kcal/mol) |
|---|---|---|---|
| phosphaethene | C#CC1=C[C@@H]2N=C[C@H]1CP2 | 15.1 | -13.8 |
| hydroxyborane | OB/C=C/c1ccncc1 | 16.3 | -51.4 |
| borane | BC(=C)c1ccncc1 | 31.3 | -50.4 |
| hydrogen fluoride | C#CC1=CC(F)NC=C1 | 32.7 | 9.0 |
| imidazole | C1=C[C@@H]2N=CN[C@@H]2[C@@H]2C=NC=CC=12 | 41.9 | 24.2 |